Isomers, calculated energies in kcal/mol (gas phase, no zero-point energy; best shapes found)

Fc1nc2c(o1)C=CSC2 < FC1N=C2CSC=C=C2O1 < O=C(F)NC1=C=C=CSC1 < [O-]C1=C=CSCC1=[N+]=CF < C=C=NC(F)OC#CC=S
0.0, 48.9 ± 0.7, 57.7 ± 0.7, 80.7 ± 2.1, 84.5 ± 0.7

CC(=C=C=O)CSC(=O)O < CC1=C(OC(O)=S)C(=O)C1 < C=C(C)C(=C=O)OC(=O)S < C=C(C)C(=C=O)OC(O)=S < CC1=C2OC(O)(C1)SC2=O
0.0, 0.7 ± 0.7, 4.4 ± 0.7, 12.9 ± 0.7, 19.3 ± 0.7

CC1CCB(CN)C1 < C[C@@H]1CCB[C@H]1CN < C[C@@H]1CC[BH2-][C@H]1C=[NH2+] < BCCC(C)/C=C\N < C=BC(CN)C(C)C
0.0, 8.4 ± 0.6, 21.0 ± 0.6, 21.3 ± 0.6, 36.8 ± 0.6

C[C@H]1N[C@H](C)[C@@H](C)C1=S < CC1=C(S)[C@@H](C)N[C@@H]1C < C=C/C(C)=C(/S)C(C)N < C/C=N\C(C)/C(C)=C/S
0.0, 1.5 ± 0.6, 16.4 ± 0.6, 18.8 ± 0.6

C/N=C1\OC[C@@H]2CC[C@H]12 < C/N=C/[C@H]1CC[C@H]1C=O < CNC1=C2CCC2CO1
0.0, 10.9 ± 0.6, 23.7 ± 0.6

CCCCC1COC1=O < CCCCC(=C=O)CO < CCCCC1=C(O)OC1
0.0, 17.4 ± 0.4, 33.4 ± 0.4